Calculated reactions, lowest barriers found (gas phase, no zero-point energy; products apart; closed-shell steps only; ±0.7 kcal/mol)

reaction, reaction energy, barrier (kcal/mol)
O=C(O)c1ccc(Br)o1 -> Brc1ccco1.O=C=O | -3.9 | 67.1
O=C(O)c1ccc(Br)o1 -> O=C(O)C=C=CC(=O)Br | +18.2 | 79.7
O=C(O)c1ccc(Br)o1 -> O=C(O)C(=O)C=C=CBr | +33.5 | 94.9
O=C(O)c1ccc(Br)o1 -> O=C=C1C=CC(O)(Br)O1 | +39.4 | 100.3
CC(C)(C)c1ccc(B(O)O)o1 -> CC(C)(C)C(=O)C=C=CB(O)O | +27.3 | 88.0
CC(C)(C)c1ccc(B(O)O)o1 -> CC(C)(C)C=C=CC(=O)B(O)O | +35.4 | 104.0
CC(C)(C)c1ccc(B(O)O)o1 -> CC(C)(C)[C@@]1(O)OB(O)C2=C[C@H]21 | +64.8 | 116.1